Calculated reactions, lowest barriers found (gas phase, electronic energies; reactants and products apart; from a machine-learned potential)

**C/N=C/C(=N)F.C=C(C)P(C)Cl**
→ C=N[C@H](C[C@H](C)P(C)Cl)C(=N)F: activation energy 126 ± 4 kJ/mol; energy change -81 ± 4 kJ/mol  (addition)
→ C=NC(C(=N)F)C(C)(C)P(C)Cl: activation energy 142 ± 4 kJ/mol; energy change -79 ± 4 kJ/mol  (addition)
→ C=C(CC(N)(F)/C=N/C)P(C)Cl: activation energy 142 ± 4 kJ/mol; energy change -68 ± 4 kJ/mol  (addition)

---

**CC1=C(N=O)COCC1=N**
→ C=C1C(=N)COC/C1=N/O: activation energy 110 ± 9 kJ/mol; energy change -29 ± 9 kJ/mol  ([1,5] hydrogen shift)
→ C=C1C(=[NH2+])COC/C1=N\[O-]: activation energy 212 ± 9 kJ/mol; energy change 115 ± 9 kJ/mol  ([1,4] hydrogen shift)
→ CC1=C(N)COC=C1N=O: activation energy 302 ± 9 kJ/mol; energy change -8 ± 9 kJ/mol  ([1,5] hydrogen shift)

---

**CC1=C=CCCC1Cl**
→ C=CC#CC.C=CCl: activation energy 203 ± 2 kJ/mol; energy change 73 ± 2 kJ/mol  (retro-[4+2] cycloaddition)
→ C#C/C(C)=C\Cl.C=C: activation energy 215 ± 2 kJ/mol; energy change 84 ± 2 kJ/mol  (retro-[4+2] cycloaddition)
→ CC1=C=CCC=C1.Cl: activation energy 217 ± 2 kJ/mol; energy change 76 ± 2 kJ/mol  (loss of hydrogen chloride)
→ C[C@H]1C2=CCC[C@@]21Cl: activation energy 225 ± 2 kJ/mol; energy change 40 ± 2 kJ/mol
→ CC1=C2C[C@H]2C[C@H]1Cl: activation energy 249 ± 2 kJ/mol; energy change 24 ± 2 kJ/mol